[1,2] shift of a group, calculated (gas phase, no zero-point energy; closed-shell steps only; ±0.7 kcal/mol)

reaction energy, barrier in kcal/mol
O=[N+]([O-])c1ncccn1>>O=NOc1ncccn1  -8  50
CN(C)c1nccc([N+](=O)[O-])n1>>CN(C)c1nccc(ON=O)n1  -6  53
COC#CN(N)CN>>CO[C]/C(CN)=N\N  3  53
CC1(SSCF)CCCC1>>C[C-]1CCCC[S+]1SCF  38  77
C#Cc1nccc(F)n1>>C#CN1C#[N+][C-](F)C=C1  63  104
COC(=O)c1ccnc(C(F)(F)F)n1>>CO/C([O-])=C1\C=CN(C(F)(F)F)C#[N+]1  58  117